Computed reactions and their energies (gas phase, electronic energies; products apart; ±0.6 kcal/mol)

Start: O=C(NCS)OCS
  C=S.O=C(O)NCS   reaction energy +18 kcal/mol
  C=S.N=C(O)OCS   reaction energy +45 kcal/mol
  O/C(=N/CS)OCS   reaction energy +23 kcal/mol  ([1,3] hydrogen shift)
  C=NC(=O)OCS.S   reaction energy +33 kcal/mol  (loss of hydrogen sulfide)
Start: CC[C@@H](C(C)=N)[C@@H](O)[SiH3]
  CC/C=C(/C)N.O=C[SiH3]   reaction energy +25 kcal/mol
  CC[C@H](C(=O)[SiH3])[C@@H](C)N   reaction energy -1 kcal/mol
  CC[C@H]1[C@@H](C)N[SiH2][C@@H]1O   reaction energy -24 kcal/mol
  CCC(C=[SiH2])C(C)=N.O   reaction energy +29 kcal/mol  (loss of water)
  C.CC[C@@H](C#N)[C@@H](O)[SiH3]   reaction energy +8 kcal/mol  (loss of methane)
Start: C[C@@]1(CF)P[C@H]1N
  CC(P)(C=N)CF   reaction energy -2 kcal/mol
  C/C(CF)=C(\N)P   reaction energy 0 kcal/mol
  C=C(C)C(N)PF   reaction energy -19 kcal/mol
Start: CS(=O)CS(=O)(=O)Cl
  C[S+](O)C=S(=O)([O-])Cl   reaction energy +13 kcal/mol  ([1,3] hydrogen shift)
  [CH2-][S+](O)CS(=O)(=O)Cl   reaction energy +30 kcal/mol  ([1,3] hydrogen shift)
  C=S(=O)(Cl)OS(C)=O   reaction energy +43 kcal/mol  ([1,3] shift of a group)
  C=S(=O)(O)Cl.C=S=O   reaction energy +56 kcal/mol
  CS(=O)C=S(=O)(O)Cl   reaction energy +41 kcal/mol  ([1,3] hydrogen shift)
  CS(=O)S(=O)(=O)CCl   reaction energy +4 kcal/mol
  O=S(=O)(O)CSCCl   reaction energy -24 kcal/mol